Computed reactant, transition state and product (gas phase, electronic energies; ±0.7 kcal/mol)

CCC1C/C(=N\O)CC1=S → CCC1C/C(=[NH+]\[O-])CC1=S ([1,2] hydrogen shift)

21
reactant, positions in Å
C 1.474 -0.388 2.320
C 0.210 -0.263 1.485
C 0.308 -0.899 0.086
C -1.018 -0.718 -0.670
C -0.865 0.617 -1.347
N -1.775 1.362 -1.830
O -3.039 0.761 -1.666
C 0.587 1.019 -1.410
C 1.305 -0.145 -0.764
S 2.862 -0.524 -0.978
H 1.320 0.041 3.309
H 2.314 0.126 1.857
H 1.754 -1.434 2.443
H -0.073 0.789 1.380
H -0.621 -0.752 1.996
H 0.608 -1.940 0.188
H -1.151 -1.490 -1.432
H -1.891 -0.743 -0.022
H -3.624 1.413 -2.059
H 0.773 1.929 -0.834
H 0.940 1.198 -2.422

21
transition state, 56.6 kcal/mol above the reactant
C 1.488 -0.374 2.310
C 0.213 -0.269 1.490
C 0.308 -0.905 0.092
C -1.038 -0.784 -0.643
C -0.935 0.548 -1.323
N -1.947 1.193 -1.741
O -3.261 0.691 -1.629
C 0.487 1.017 -1.422
C 1.261 -0.117 -0.779
S 2.826 -0.431 -1.025
H 1.339 0.050 3.301
H 2.315 0.154 1.838
H 1.787 -1.415 2.428
H -0.088 0.778 1.388
H -0.604 -0.771 2.011
H 0.648 -1.934 0.190
H -1.156 -1.564 -1.398
H -1.907 -0.828 0.011
H -2.805 1.782 -2.166
H 0.648 1.939 -0.858
H 0.818 1.197 -2.443

21
product, +12.5 kcal/mol relative to the reactant
C 1.511 -0.337 2.289
C 0.210 -0.276 1.506
C 0.285 -0.908 0.103
C -1.084 -0.828 -0.591
C -1.030 0.478 -1.308
N -2.091 1.055 -1.783
O -3.285 0.610 -1.723
C 0.365 1.021 -1.415
C 1.191 -0.088 -0.789
S 2.761 -0.345 -1.067
H 1.382 0.107 3.275
H 2.312 0.197 1.782
H 1.836 -1.369 2.422
H -0.131 0.759 1.414
H -0.573 -0.808 2.049
H 0.661 -1.925 0.192
H -1.228 -1.641 -1.307
H -1.928 -0.862 0.100
H -1.966 1.953 -2.253
H 0.504 1.939 -0.833
H 0.695 1.225 -2.432

Bond lengths, start to saddle to product (Å; atoms in order): O7–H19 0.96, 1.30, 1.96; N6–H19 1.86, 1.12, 1.02


B[C@]1(C)[C@H]2[C@@H](F)CO[C@H]21 → B=C(C)[C@@H]1COC[C@@H]1F

19
reactant, positions in Å
B 0.779 2.329 0.048
C 0.151 0.947 0.211
C -0.934 0.747 1.248
C -0.017 0.276 -1.175
O -1.053 -0.648 -1.292
C -0.705 -1.846 -0.595
C 0.637 -1.615 0.109
F 0.510 -1.792 1.484
C 1.040 -0.218 -0.269
H 1.659 2.486 -0.745
H 0.367 3.263 0.661
H -0.503 0.648 2.243
H -1.592 1.614 1.247
H -1.547 -0.130 1.063
H 0.167 0.828 -2.082
H -1.470 -2.086 0.140
H -0.640 -2.654 -1.323
H 1.391 -2.332 -0.213
H 2.084 -0.017 -0.441

19
transition state, 35.6 kcal/mol above the reactant
B -0.299 1.799 -0.233
C 0.231 0.832 0.729
C -0.089 0.552 2.157
C 0.442 0.451 -1.468
O -0.540 -0.373 -1.980
C -0.942 -1.250 -0.933
C 0.379 -1.515 -0.230
F 0.205 -2.111 1.001
C 1.004 -0.118 -0.162
H 0.555 2.036 -1.080
H -1.244 2.519 -0.295
H 0.815 0.299 2.715
H -0.556 1.421 2.617
H -0.763 -0.298 2.267
H 1.080 0.768 -2.285
H -1.633 -0.748 -0.249
H -1.410 -2.118 -1.384
H 1.004 -2.178 -0.828
H 2.086 -0.169 -0.035

19
product, +11.6 kcal/mol relative to the reactant
B -0.277 2.197 0.973
C 0.300 0.935 0.993
C 0.850 0.363 2.283
C -0.050 0.659 -1.535
O -0.216 -0.444 -2.417
C -0.513 -1.609 -1.648
C -0.448 -1.214 -0.184
F -1.726 -0.909 0.268
C 0.406 0.054 -0.216
H -1.003 1.187 -1.400
H -0.754 3.267 0.989
H 1.905 0.105 2.168
H 0.768 1.059 3.116
H 0.310 -0.545 2.557
H 0.679 1.335 -1.974
H -1.509 -1.980 -1.890
H 0.224 -2.377 -1.883
H -0.059 -1.999 0.461
H 1.443 -0.282 -0.337

Changing bonds at start, saddle and product (Å; atoms numbered as listed): B1–H10 1.19, 1.23, 2.68; C2–C4 1.55, 2.24, 2.57; C4–H10 2.81, 1.64, 1.10